Easiest reactions found, calculated (gas phase, no zero-point energy; products in contact; machine-learned potential)

**CCC(C)[C+](C)C**

| product | barrier (kJ/mol) | reaction energy (kJ/mol) | kind |
|---|---|---|---|
| CC[C+](C)C(C)C | 62 ± 1 | -2 ± 1 |  |
| CCCC[C+](C)C | 78 ± 1 | 5 ± 1 |  |
| C.C=C(C)[C+](C)C | 201 ± 1 | 57 ± 1 | loss of methane |
| C.C[CH+]C=C(C)C | 292 ± 2 | 45 ± 1 | loss of methane |

**Cl[C@H]1O[C@H]1Cl**

| product | barrier (kJ/mol) | reaction energy (kJ/mol) | kind |
|---|---|---|---|
| O=CC(Cl)Cl | 201 ± 1 | -77 ± 1 |  |
| O=C(Cl)CCl | 249 ± 8 | -132 ± 1 |  |